Retro-[2+2] cycloaddition, calculated barrier and reaction energy (gas phase, no zero-point energy; products apart; closed-shell steps only; machine-learned potential)

(barrier, reaction energy; kcal/mol)
- ClC12CN1CS2 → C=S.ClC1=NC1: 53.1 ± 2.0, +28.3 ± 0.4
- CCC1(CN)CCN1 → C=C.CCC(=N)CN: 60.7 ± 2.1, +10.4 ± 0.6
- C=NC(=C)[C@H]1OC[C@H]1C → C=CC.C=NC(=C)C=O: 61.8 ± 0.6, +5.3 ± 0.6
- C/C=C/[C@H]1[C@H](C)S[C@H]1O → C/C=C/C=C/C.OC=S: 63.0 ± 2.1, +11.4 ± 0.6
- C[C@H](Cl)C[C@@H]1CCO1 → C=CCC(C)Cl.C=O: 67.1 ± 0.6, +12.8 ± 0.6
- C=N[C@H](C)[C@@]1(CF)CCO1 → C=C.C=NC(C)C(=O)CF: 67.2 ± 0.7, +9.1 ± 0.7